Isomers, calculated energies in kcal/mol (gas phase, no zero-point energy; best shapes found; from a machine-learned potential, ±0.6 kcal/mol)

| isomer | energy |
|---|---|
| CC1CCPC1 | 0.0 |
| CC1CCP1C | 12.0 |
| CCC1CP1C | 13.3 |
| C/C=C/CPC | 15.9 |
| C=CC(C)PC | 17.7 |

---

| isomer | energy |
|---|---|
| O=C(F)C1C=CCC1 | 0.0 |
| C=C/C=C(\C)C(=O)F | 9.9 |
| O[C@@]1(F)[C@H]2C=CC[C@H]21 | 31.3 |

---

| isomer | energy |
|---|---|
| N/C=N/C1=C(N)COC1N | 0.0 |
| NC/N=C1/C(N)=COC1N | 10.3 |
| N=C1COC(N)/C1=N\CN | 15.2 |
| N=C/C(=N\CN)C(=N)CO | 24.0 |

---

| isomer | energy |
|---|---|
| CCC1OC(=O)CS1 | 0.0 |
| CCC(=S)OC(C)=O | 8.7 |
| CCC(=O)SCC=O | 9.8 |
| C/C=C/OC(=O)CS | 17.7 |
| CCCOC(=O)C=S | 20.6 |
| CCC1OC(O)=CS1 | 23.9 |

---

| isomer | energy |
|---|---|
| C=C(Cl)C(=O)CCC | 0.0 |
| C=C(Cl)C1(O)CCC1 | 16.2 |
| CC1(Cl)OC12CCC2 | 22.0 |

---

| isomer | energy |
|---|---|
| C=C/C(=C\C(=C)C)ON | 0.0 |
| C=CC1=C(C(C)C)NO1 | 4.2 |
| CC(C)=C1CC=C1ON | 4.3 |
| CC#C/C(=C\CC)ON | 11.8 |
| C=CC(=C=C(C)C)ON | 12.2 |

---

| isomer | energy |
|---|---|
| N#C[C@H]1C[C@@H]1Cl | 0.0 |
| N=C=C=CCCl | 30.8 |
| N=C=C1CC1Cl | 35.4 |
| N=C(Cl)C1=CC1 | 38.5 |
| C=C1C(=N)C1Cl | 41.9 |

---

| isomer | energy |
|---|---|
| C[C@H]1CC(=O)S[C@H]1O | 0.0 |
| CCCC(=O)SC=O | 10.2 |
| CC/C=C(\O)SC=O | 24.0 |

---

| isomer | energy |
|---|---|
| C[C@@H]1[C@@H](C=S)[C@@H]1NC(O)=S | 0.0 |
| C[C@H]1[C@@H](N)[C@@]1(C=S)C(=O)S | 4.8 |
| C[C@H]1[C@@H](N)[C@@]1(C=S)C(O)=S | 8.4 |
| C[C@@H]1/C(=C\S)[C@@H]1NC(O)=S | 14.8 |
| C[C@H]1[C@H]2N[C@@](O)(S)[C@@]12C=S | 33.7 |

---

| isomer | energy |
|---|---|
| C=Cc1coc(S)c1 | 0.0 |
| C=C/C(C=O)=C/C=S | 15.3 |
| C=C/C(C=C=S)=C/O | 22.3 |
| C=CC1(C=O)CC1=S | 34.5 |